Lowest calculated barriers found (electronic energies, gas phase; products apart; closed-shell steps only; from a machine-learned potential, ±0.6 kcal/mol)

reaction, barrier, reaction energy (kcal/mol)
C=C(C)C(O)C(=O)CC1CC1>>C[C@@H]1C[C@@]1(O)C(=O)CC1CC1,70.3,+5.8
O=C(CCF)C(O)c1cccs1>>C=CC(=O)C(O)c1cccs1.F,60.4,+12.2
O=C(CCF)C(O)c1cccs1>>O=C1[C@@H](CF)[C@@]2(C=CCS2)[C@H]1O,67.2,+25.4
O=C(CCF)C(O)c1cccs1>>O=CC(=O)CCF.c1ccsc1,79.5,+20.5
O=C(CCF)C(O)c1cccs1>>C=C=CC(=S)C(O)C(=O)CCF,105.6,+44.4
CC(=O)C(O)C(N)=O>>C/C(O)=C\O.N=C=O,44.8,+35.3
CC(=O)C(O)C(N)=O>>CC(=O)[C@@H]1O[C@@]1(N)O,46.3,+36.9
CC(=O)C(O)C(N)=O>>CC(=O)C(O)C(=N)O,49.0,+14.3
CC(=O)C(O)C(N)=O>>CC(=O)/C(O)=C(/N)O,60.6,+10.9
CC(=O)C(O)C(N)=O>>CC(=O)C=O.N.[C-]#[O+],63.4,+37.9
CC(=O)C(O)C(N)=O>>C/C(O)=C(\O)C(N)=O,66.1,+4.3
CC(=O)C(O)C(N)=O>>C=C(O)C(O)C(N)=O,72.1,+12.0
CC(=O)C(O)C(N)=O>>CC(=O)CO.N=C=O,101.5,+20.7
CC(=O)C(O)C(N)=O>>CC=O.NC(=O)C=O,106.3,+26.8
CS(=O)CC(=O)CO>>C=C(O)CO.C=S=O,43.2,+29.6
CS(=O)CC(=O)CO>>C[S+](O)/C=C(/[O-])CO,46.8,+20.5
CS(=O)CC(=O)CO>>[CH2-][S+](C)OC(=O)CO,47.8,+16.6
CS(=O)CC(=O)CO>>[CH2-][S+](O)CC(=O)CO,54.6,+31.6
CS(=O)CC(=O)CO>>CS(=O)/C=C(\O)CO,67.6,+7.6
CS(=O)CC(=O)CO>>CS(=O)C/C(O)=C\O,72.3,+9.3
CC(=O)CC(O)C(=O)CCO>>C=C(O)C(O)CC(C)=O.C=O,46.3,+32.1
CC(=O)CC(O)C(=O)CCO>>CC1=C[C@@H](O)[C@](O)(CCO)O1,50.0,+8.1
CC(=O)CC(O)C(=O)CCO>>CC1(O)CC(O)=C(CCO)O1,51.1,+9.8
CC(=O)CC(O)C(=O)CCO>>C=CO.CC(=O)CC(O)C=O,69.0,+30.2
CC(=O)CC(O)C(=O)CCO>>CC(=O)C/C(O)=C(\O)CCO,74.2,+10.5
CC(=O)CC(O)C(=O)CCO>>C=C(O)CC(O)C(=O)CCO,74.6,+16.9
CC(=O)CC(O)C(=O)CCO>>CC(=O)CC=O.O=CCCO,86.6,+25.5
CC(=O)CC(O)C(=O)CCO>>C=O.CC(=O)CC(O)C(C)=O,93.9,+21.0
CC(=O)CC(=O)C(O)N(C)C>>CC(=O)CC(=O)C=O.CNC,38.7,+22.0
CC(=O)CC(=O)C(O)N(C)C>>CC(=O)C[C@@]1(O)O[C@H]1N(C)C,56.7,+17.8
CC(=O)CC(=O)C(O)N(C)C>>C/C(O)=C\C(=O)C(O)N(C)C,63.7,+5.9
CC(=O)CC(=O)C(O)N(C)C>>CC(=O)/C=C(/O)C(O)N(C)C,66.2,+6.9
CC(=O)CC(=O)C(O)N(C)C>>C/C(O)=C/C(=O)C(O)N(C)C,66.6,-0.2
CC(=O)CC(=O)C(O)N(C)C>>CN(C)/C(O)=C1/CC(C)(O)O1,66.6,+26.8
CC(=O)CC(=O)C(O)N(C)C>>CC(=O)C/C(O)=C(\O)N(C)C,80.8,+7.6
N#CCC(=O)CO>>N#C/C=C(/[O-])C[OH2+],52.7,+49.3
N#CCC(=O)CO>>N=C1CC(=O)CO1,61.5,-2.9
N#CCC(=O)CO>>N#C/C=C(/O)CO,63.3,+5.1
N#CCC(=O)CO>>C=O.CC#N.[C-]#[O+],68.7,+20.7
N#CCC(=O)CO>>N#C/C=C(\O)CO,69.8,+4.3
N#CCC(=O)CO>>N#CC/C(O)=C\O,72.5,+11.3
N#CCC(=O)CO>>N=C=CC(=O)CO,82.8,+18.1
N#CCC(=O)CO>>N#CCC(=O)C=O.[H][H],99.3,+32.4
O=C(CC1CCC1)C(O)c1ccco1>>O=C(CC1CCC1)/C(O)=C1/C=CCO1,80.1,+6.9
O=C(CC1CCC1)C(O)c1ccco1>>O=CCC1CCC1.O=Cc1ccco1,99.8,+19.5